Lowest calculated barriers found (gas phase, electronic energies; relative to separate molecules; products apart, ions in contact; closed-shell steps only; machine-learned potential)

{
  "reactant": "OC1CO/C(=N/Cl)CN1",
  "reactions_kcal_mol": [
    {
      "product": "NC/C(=N\\Cl)OCC=O",
      "barrier": 40.9,
      "reaction_energy": 6.9,
      "error": 0.6
    },
    {
      "product": "Cl/N=C1\\CN=CCO1.O",
      "barrier": 56.3,
      "reaction_energy": 12.1,
      "error": 0.6,
      "type": "loss of water"
    },
    {
      "product": "ClN[C@@]12CN[C@@H](CO1)O2",
      "barrier": 59.2,
      "reaction_energy": 3.6,
      "error": 0.7
    },
    {
      "product": "OCC1NC/C(=N\\Cl)O1",
      "barrier": 70.1,
      "reaction_energy": -2.3,
      "error": 0.6
    },
    {
      "product": "C=C(O)NCC(=O)NCl",
      "barrier": 70.5,
      "reaction_energy": -8.3,
      "error": 0.6
    },
    {
      "product": "O[C@@H]1CO[C@@]2(NCl)CN12",
      "barrier": 79.1,
      "reaction_energy": 21.6,
      "error": 0.6
    },
    {
      "product": "CO/C(CNC=O)=N/Cl",
      "barrier": 87.1,
      "reaction_energy": -9.5,
      "error": 0.6
    }
  ]
}

{
  "reactant": "C[C@@H](N)[C@@]1(CCl)CO1",
  "reactions_kcal_mol": [
    {
      "product": "[CH2-]/[O+]=C(\\CCl)C(C)N",
      "barrier": 59.0,
      "reaction_energy": 43.1,
      "error": 2.1,
      "type": "ring opening"
    },
    {
      "product": "C[C@@H](N)[C@@H](C=O)CCl",
      "barrier": 62.3,
      "reaction_energy": -17.8,
      "error": 2.1
    },
    {
      "product": "C[C@H]1[NH2+]C[C@]1([O-])CCl",
      "barrier": 66.1,
      "reaction_energy": 30.7,
      "error": 0.6,
      "type": "[1,4] shift of a group"
    },
    {
      "product": "C/C(N)=C(\\CO)CCl",
      "barrier": 66.4,
      "reaction_energy": -15.5,
      "error": 0.6
    },
    {
      "product": "NCCC1(CCl)CO1",
      "barrier": 118.2,
      "reaction_energy": 2.8,
      "error": 0.6
    }
  ]
}

{
  "reactant": "C/N=C(C(=O)O)\\C(S)=N/C",
  "reactions_kcal_mol": [
    {
      "product": "C/N=C(/C(=O)O)C(=S)NC",
      "barrier": 25.7,
      "reaction_energy": -14.3,
      "error": 0.7,
      "type": "[1,3] hydrogen shift"
    }
  ]
}

{
  "reactant": "CCN1C=C1C.O=c1osnc1C1CO1",
  "reactions_kcal_mol": [
    {
      "product": "C=C([O-])c1nsoc1=O.CC[NH+]1C=C1C",
      "barrier": 53.0,
      "reaction_energy": -18.1,
      "error": 2.3
    }
  ]
}